Computed reactions, easiest found (gas phase, electronic energies; reactants and products apart)

{"reactant": "CSOC#CCO", "reactions_kcal_mol": [{"product": "C=S.O=C=CCO", "reaction_energy": -23.5, "barrier": 18.6, "error": 0.5}]}


{"reactant": "NN1CCP1C=S", "reactions_kcal_mol": [{"product": "N=NCC/P=C\\S", "reaction_energy": 1.6, "barrier": 17.2, "error": 0.5}, {"product": "[S-]C1[NH2+]N2CCP12", "reaction_energy": 24.0, "barrier": 26.0, "error": 0.5, "type": "ring closure (ring of 4)"}, {"product": "N/N=C/C/P=C\\S", "reaction_energy": -4.2, "barrier": 28.1, "error": 0.5}, {"product": "C1CP2CSNN12", "reaction_energy": -10.8, "barrier": 47.5, "error": 0.5}]}


{"reactant": "CC#CSNS.FOC1C2=C1N2", "reactions_kcal_mol": [{"product": "CC1=[C-][S+](NS)C23NC12C3OF", "reaction_energy": -50.9, "barrier": 0.7, "error": 1.0, "type": "[3+2] cycloaddition"}]}


{"reactant": "C=C=C1C2=CON12.NCC1C=NC1", "reactions_kcal_mol": [{"product": "C=Cc1nocc1NCC1C=NC1", "reaction_energy": -147.0, "barrier": 0.9, "error": 1.0}]}